Ring closure (ring of 4), calculated reaction energy (gas phase, electronic energies; closed-shell steps only; ±0.6 kcal/mol)

reaction energy in kcal/mol
C=C(N=N)/C(O)=C/C → CC1CC(N=N)=C1O: +1.8
C=N/C(=C\C)C(=C)NS → C=NC1=C(NS)CC1C: +6.5
CC(C)=C/N=C(\C)F → CC1(C)C=NC1(C)F: +11.3
OP(F)C1=CCN=C=C1 → OP(F)C1=CC2=NCC12: +26.8
N=C/C(O)=C(\N)F → NC1(F)NC=C1O: +20.2
C=C1C=C(Cl)C(C)CN1 → C[C@H]1CNC2=C[C@@]1(Cl)C2: +61.4